Computed reactant, transition state and product (gas phase, no zero-point energy; ±4 kJ/mol)

O=C(/C=C/C(O)[SiH3])OC(F)(F)F → O/C=C/C=C(\O[SiH3])OC(F)(F)F ([1,5] shift of a group)

Reactant (Å):
C 1.7 1.2 -0.6
O 2.7 0.9 -1.5
C 0.7 0.1 -0.6
C 0.1 -0.4 0.5
C -0.9 -1.4 0.4
O -1.3 -2.0 -0.6
Si 0.8 2.8 -1.1
O -1.4 -1.7 1.6
C -2.3 -2.7 1.7
F -2.6 -2.9 3.0
F -1.9 -3.9 1.3
F -3.4 -2.5 1.1
H 2.1 1.3 0.4
H 3.3 1.6 -1.6
H 0.5 -0.4 -1.5
H 0.3 0.0 1.5
H 0.0 2.5 -2.3
H -0.1 3.2 0.0
H 1.8 3.8 -1.3

Transition state (Å), 170 kJ/mol above it:
C 2.3 0.9 -0.4
O 3.2 0.9 -1.4
C 1.3 -0.0 -0.4
C 0.6 -0.4 0.8
C -0.7 -0.8 0.5
O -1.3 -0.7 -0.6
Si 0.1 1.4 -1.2
O -1.4 -1.4 1.6
C -2.7 -1.8 1.5
F -3.1 -2.3 2.6
F -2.8 -2.8 0.6
F -3.5 -0.8 1.1
H 2.4 1.6 0.4
H 3.7 1.7 -1.4
H 1.3 -0.7 -1.3
H 1.0 -0.4 1.8
H -0.2 0.9 -2.5
H -1.0 1.8 -0.2
H 0.9 2.7 -1.4

Product (Å), at -34 kJ/mol:
C 3.1 0.2 0.1
O 4.1 0.4 -0.8
C 1.8 0.1 -0.2
C 0.8 -0.2 0.7
C -0.5 -0.3 0.4
O -1.0 -0.2 -0.8
Si -1.6 1.3 -1.5
O -1.5 -0.4 1.4
C -2.4 -1.4 1.2
F -2.9 -1.7 2.4
F -1.9 -2.5 0.7
F -3.4 -1.0 0.5
H 3.4 0.0 1.2
H 4.9 0.4 -0.3
H 1.6 0.2 -1.3
H 1.0 -0.3 1.7
H -2.5 0.9 -2.6
H -2.3 2.0 -0.4
H -0.5 2.1 -2.0

Bond lengths, start to saddle to product (Å; atoms in order): C1–Si7 1.90, 2.41, 5.13; O6–Si7 5.22, 2.63, 1.66